Dissociation: 6 computed examples (electronic energies, gas phase; products apart, ions in contact; closed-shell steps only; from a machine-learned potential)

(barrier, reaction energy; kJ/mol)
C=C(C)C([O-])F | C=C(C)C=O.[F-] | 28 ± 2 | -5 ± 2
CNSC(C)(Cl)NC | CNS/C(C)=[NH+]\C.[Cl-] | 54 ± 2 | 3 ± 2
C=N/C(C)=C(/C#N)N=O | C=N[C]C.N#C[C]N=O | 235 ± 3 | 228 ± 3
CC1=CCCN1CS | C=[SH+].CC1=CCC[N-]1 | 265 ± 9 | 253 ± 9
C=C(C)C([O-])F | C=[C-]C.O=CF | 204 ± 2 | 181 ± 2
C/C=C(Cl)/C=C/N(C)OC | CC=C=C/C=[N+](\C)OC.[Cl-] | 190 ± 3 | 146 ± 3